Computed activation energies (gas phase, electronic energies; relative to separate molecules)

From CNCBr.O=NC1=CCS1
1. CN(CBr)C1CS/C1=N/O; Ea = 14.6 ± 0.7 kcal/mol  (addition)
2. C=NCBr.O/N=C1\CCS1; Ea = 35.7 ± 0.7 kcal/mol
3. O/N=C1/SCC1CNCBr; Ea = 40.3 ± 2.1 kcal/mol  (addition)
4. CN[C@H](Br)[C@H]1CS/C1=N/O; Ea = 40.3 ± 2.1 kcal/mol  (addition)

* * *

From CC1C(=O)SC(=O)SC1=O
1. CC1C(=O)SC1=O.O=C=S; Ea = 37.5 ± 0.7 kcal/mol
2. CC1C(=O)OC(=S)SC1=O; Ea = 53.8 ± 0.7 kcal/mol  ([1,3] shift of a group)
3. C/C=C1\OC(=O)SC(=O)S1; Ea = 64.4 ± 0.7 kcal/mol  ([1,3] shift of a group)
4. Cc1c(O)sc(=O)sc1=O; Ea = 65.3 ± 0.7 kcal/mol  ([1,3] hydrogen shift)

* * *

From CC(=O)NCC(=O)/C=C(\O)B(O)O
1. CC(=O)NC/C(O)=C/C(=O)B(O)O; Ea = 5.8 ± 0.9 kcal/mol  ([1,5] hydrogen shift)
2. C=NC(C)=O.O=C=CC(O)B(O)O; Ea = 83.9 ± 0.9 kcal/mol
3. C.O=C=NCC(=O)/C=C(\O)B(O)O; Ea = 100.3 ± 0.9 kcal/mol  (loss of methane)